[1,2] hydrogen shift: 12 computed examples (electronic energies, gas phase; closed-shell steps only; machine-learned potential)

(barrier, reaction energy; eV)
- C/[S+]=C/Cc1ccc(N)cc1 → CSCC=C1C=CC(=[NH2+])C=C1: 0.92 ± 0.03, -0.46 ± 0.03
- [SiH2-]C1C=N[NH+]=C1 → [SiH3]c1cn[nH]c1: 1.19 ± 0.02, -1.92 ± 0.02
- C[C@@H](O)[C@]1(C)C=C[C]N1 → C[C@@H](O)[C@]1(C)C=CC=N1: 1.91 ± 0.03, -1.53 ± 0.03
- [SiH2-]C1C=N[NH+]=C1 → [SiH2]=C1C=NNC1: 2.02 ± 0.02, 0.09 ± 0.02
- O=NC1=C(O)CN=C=C1F → [O-]/N=C1\C(F)=C=[N+]=CC1O: 2.14 ± 0.09, 0.48 ± 0.09
- O=NC1=C(O)CN=C=C1F → [O-]/N=C1\C(F)=C=[NH+]C=C1O: 2.25 ± 0.09, -1.17 ± 0.03
- CNC1NC(F)=C1Cl → CNC1=[NH+][C-](F)C1Cl: 2.82 ± 0.02, 1.27 ± 0.02
- S=C(Br)C1=CNO1 → S=C(Br)C1[C]NO1: 2.89 ± 0.02, 1.50 ± 0.02
- CCC#CN → C/C=C\[C]N: 2.94 ± 0.02, 0.57 ± 0.02
- C=C1CN(C)OC1N → C=C1[CH-][NH+](C)OC1N: 3.35 ± 0.02, 2.14 ± 0.02
- CS/C(C)=C(/F)C1C=CC=N1 → CS/C(C)=C(/F)C1C=C[C]N1: 3.45 ± 0.03, 1.52 ± 0.03
- C[C@@H](O)[C@]1(C)C=C[C]N1 → C[C@@H](O)[C@]1(C)C=C=CN1: 3.74 ± 0.03, 0.95 ± 0.03